Easiest reactions found, calculated (gas phase, electronic energies; products apart; machine-learned potential)

From C#CC1(CO)NO1
* C#CC(=O)NCO, barrier 166 ± 9 kJ/mol, ΔE -272 ± 2 kJ/mol
* C=C=C1NO1.C=O, barrier 233 ± 2 kJ/mol, ΔE 140 ± 2 kJ/mol
* C#C/C(=C/O)NO, barrier 293 ± 2 kJ/mol, ΔE -46 ± 2 kJ/mol
* C=C1OCC12NO2, barrier 339 ± 2 kJ/mol, ΔE -25 ± 2 kJ/mol
* C1=CC2(CO1)NO2, barrier 344 ± 2 kJ/mol, ΔE -115 ± 2 kJ/mol